Computed activation energies (electronic energies, gas phase; relative to separate molecules; closed-shell steps only; from a machine-learned potential)

Reactant: NC(=O)/C(CO)=N/O
Product: C=C(N=O)C(N)=O.O
Barrier: 43.2 ± 0.6 kcal/mol

Reactant: NC(=O)/C(CO)=N/O
Product: N=C(O)/C(CO)=N/O
Barrier: 48.7 ± 0.6 kcal/mol

Reactant: NC(=O)/C(CO)=N/O
Product: NC1(O)OC/C1=N\O
Barrier: 51.4 ± 0.6 kcal/mol

Reactant: NC(=O)/C(CO)=N/O
Product: N/C([O-])=C(/CO)[NH+]=O
Barrier: 58.3 ± 0.6 kcal/mol

Reactant: NC(=O)/C(CO)=N/O
Product: N.O=C1OC/C1=N\O
Barrier: 62.0 ± 0.6 kcal/mol

Reactant: CCC1(CCl)CNN1C
Product: C=NNCC(CC)CCl
Barrier: 47.8 ± 2.1 kcal/mol

Reactant: CCC1(CCl)CNN1C
Product: C=N.CC/C(CCl)=N/C
Barrier: 66.8 ± 2.1 kcal/mol

Reactant: CCC1(CCl)CNN1C
Product: C=NC(CC)(CN)CCl
Barrier: 72.3 ± 0.7 kcal/mol

Reactant: CCC1(CCl)CNN1C
Product: CCC1(CCl)[CH-]N[NH+]1C
Barrier: 84.0 ± 0.6 kcal/mol

Reactant: C=C(C=O)NCC
Product: CC/N=C1\CC1O
Barrier: 50.4 ± 0.5 kcal/mol

Reactant: C=C(C=O)NCC
Product: C=C.CC(=N)C=O
Barrier: 58.9 ± 0.5 kcal/mol

Reactant: C=C(C=O)NCC
Product: C=C1C(O)N1CC
Barrier: 64.6 ± 0.5 kcal/mol

Reactant: C=C(C=O)NCC
Product: CCNC1=COC1
Barrier: 66.9 ± 0.5 kcal/mol

Reactant: C=C(C=O)NCC
Product: CC/N=C(/C)C=O
Barrier: 69.6 ± 0.5 kcal/mol

Reactant: C=C(C=O)NCC
Product: C=C.C=C(N)C=O
Barrier: 84.5 ± 0.5 kcal/mol

Reactant: C=C(C=O)NCC
Product: C=C1NCCC1O
Barrier: 89.2 ± 0.5 kcal/mol

Reactant: C=C(C=O)NCC
Product: O/C=C1\CCCN1
Barrier: 94.4 ± 0.5 kcal/mol

Reactant: C#CC(=N)SC.N#CC1N=C1F
Product: CSC1=C=CN=C(C2N=C2F)N1
Barrier: 33.0 ± 0.8 kcal/mol

Reactant: C#CC(=N)SC.N#CC1N=C1F
Product: CSC(=N)/C=C/N1C(F)=C1C#N
Barrier: 37.0 ± 0.9 kcal/mol

Reactant: C#CC(=N)SC.N#CC1N=C1F
Product: C=C(N=C=C1N=C1F)C(=N)SC
Barrier: 47.2 ± 0.9 kcal/mol

Reactant: CC(O)C1(C)CCC1
Product: C=CC1(C)CCC1.O
Barrier: 69.7 ± 0.3 kcal/mol

Reactant: CC(O)C1(C)CCC1
Product: CC1CCC1.CC=O
Barrier: 88.3 ± 0.3 kcal/mol

Reactant: CC(O)C1(C)CCC1
Product: C.CC1(C=O)CCC1
Barrier: 88.3 ± 0.3 kcal/mol

Reactant: CO[C@H](C)[C@@H](O)N=O
Product: C=COC.O/C=N\O
Barrier: 34.9 ± 0.6 kcal/mol

Reactant: CO[C@H](C)[C@@H](O)N=O
Product: COC(C)/C(O)=N\O
Barrier: 62.3 ± 0.6 kcal/mol

Reactant: CO[C@H](C)[C@@H](O)N=O
Product: C=CC(O)N=O.CO
Barrier: 76.4 ± 0.6 kcal/mol

Reactant: CO[C@H](C)[C@@H](O)N=O
Product: CO/C(C)=C\N=O.O
Barrier: 84.2 ± 0.6 kcal/mol